Lowest calculated barriers found (gas phase, no zero-point energy; products apart)

Start: COO/C(=C/O)SC(=O)SC
  COC(O)C(=O)SC(=O)SC   energy change -72 ± 1 kcal/mol, activation energy 13 ± 2 kcal/mol  ([1,3] shift of a group)
  COOC(=S)C=O.CSC=O   energy change 17 ± 1 kcal/mol, activation energy 53 ± 1 kcal/mol